Easiest reactions found, calculated (gas phase, electronic energies; reactants and products apart; closed-shell steps only)

Reactions of CCC(C)(CCl)C(C)=S

| product | barrier (kJ/mol) | reaction energy (kJ/mol) | kind |
|---|---|---|---|
| CCC(C)(Cl)CC(C)=S | 279 ± 3 | -9 ± 3 |  |
| C/C=C(/C)CCl.CC=S | 279 ± 9 | 106 ± 3 |  |

* * *

Reactions of NN1[C@@H](F)C(=C=O)[C@@H]1N=O

| product | barrier (kJ/mol) | reaction energy (kJ/mol) | kind |
|---|---|---|---|
| NN1C(F)C(=C=O)C=[N+]1[O-] | 99 ± 9 | -76 ± 3 | [1,2] shift of a group |
| [NH2+]=NC(F)C(=C=O)/C=N/[O-] | 106 ± 9 | 48 ± 9 | ring opening |

* * *

Reactions of C[C@@]1(F)N=C[C@@H]1CO

| product | barrier (kJ/mol) | reaction energy (kJ/mol) | kind |
|---|---|---|---|
| C/C(F)=N\C=C/CO | 148 ± 2 | -31 ± 2 | ring opening |
| C=O.CC1(F)C=CN1 | 205 ± 2 | 127 ± 2 | loss of formaldehyde |
| C=C1N=CC1CO.F | 250 ± 2 | 87 ± 2 | loss of hydrogen fluoride |
| C[C@@]1(F)N[C@@H]2OC[C@@H]21 | 256 ± 2 | 32 ± 2 |  |
| [C-]#[N+]C(C)(F)CCO | 315 ± 2 | -11 ± 2 |  |
| C#N.C/C(F)=C/CO | 321 ± 2 | 22 ± 2 | retro-[2+2] cycloaddition |
| C=N[C@@](C)(F)[C@H]1CO1 | 390 ± 2 | 41 ± 2 |  |
| C=O.CC1(F)CC=N1 | 407 ± 2 | 87 ± 2 | loss of formaldehyde |

* * *

Reactions of CCC[SiH2]OC(C)C

| product | barrier (kJ/mol) | reaction energy (kJ/mol) | kind |
|---|---|---|---|
| C=CC.CCC[SiH2]O | 279 ± 2 | 72 ± 2 | loss of propene |
| CCC.CCC[SiH]=O | 354 ± 2 | 106 ± 2 |  |
| C=CC.CCC.O=[SiH2] | 377 ± 2 | 253 ± 2 |  |
| CCC([SiH2]O)C(C)C | 397 ± 2 | -18 ± 2 |  |
| C=C.C[SiH2]OC(C)C | 470 ± 3 | 96 ± 2 | loss of ethylene |
| C.C=CO[SiH2]CCC | 493 ± 2 | 94 ± 2 | loss of methane |

* * *

Reactions of CC=C=NC1CO1

| product | barrier (kJ/mol) | reaction energy (kJ/mol) | kind |
|---|---|---|---|
| C/C=C/N=C\C=O | 196 ± 2 | -109 ± 2 |  |
| CC(C#N)CC=O | 197 ± 2 | -220 ± 2 |  |
| CC=C=NCC=O | 217 ± 2 | -79 ± 2 |  |
| C=COC(C)C#N | 229 ± 2 | -133 ± 2 |  |
| C/C=C1\COC=N1 | 233 ± 9 | -181 ± 2 | [1,3] shift of a group |
| CC#C/N=C\CO | 251 ± 2 | -12 ± 2 |  |
| CC=C=NC(C)=O | 263 ± 9 | -143 ± 2 |  |
| CC#C/N=C/OC | 324 ± 2 | -33 ± 2 |  |

* * *

Reactions of C[C@@H](Br)[C@@H](O)S

| product | barrier (kJ/mol) | reaction energy (kJ/mol) | kind |
|---|---|---|---|
| C[C@H](S)[C@H](O)Br | 164 ± 2 | -13 ± 2 |  |
| CC(Br)C=S.O | 171 ± 2 | 58 ± 2 | loss of water |
| CC(Br)C=O.S | 210 ± 2 | 55 ± 2 | loss of hydrogen sulfide |
| Br.C/C=C(\O)S | 244 ± 2 | 76 ± 2 | loss of hydrogen bromide |
| C/C(Br)=C/S.O | 305 ± 2 | 53 ± 2 | loss of water |

* * *

Reactions of C[C@@]1(N)O[C@@H](S)[SiH2]C1=S

| product | barrier (kJ/mol) | reaction energy (kJ/mol) | kind |
|---|---|---|---|
| CC(N)(O)C(=S)[SiH2]C=S | 161 ± 3 | 17 ± 3 |  |
| CC(=N)C(=S)[SiH2]C(O)S | 217 ± 3 | 5 ± 3 |  |

* * *

Reactions of CC1=NCC1Cl.NC(N)=C(O)O

| product | barrier (kJ/mol) | reaction energy (kJ/mol) | kind |
|---|---|---|---|
| C[C@@]1(C(N)(N)C(=O)O)NC[C@H]1Cl | 15 ± 4 | -182 ± 4 | addition |
| C[C@@]1(C(O)(O)C(N)N)N=C[C@H]1Cl | 141 ± 4 | -101 ± 4 | addition |

* * *

Reactions of CCCC(=N)C(Br)C(N)=O

| product | barrier (kJ/mol) | reaction energy (kJ/mol) | kind |
|---|---|---|---|
| CCCC(=[NH2+])C(Br)C(=N)[O-] | 185 ± 3 | 183 ± 3 | [1,5] hydrogen shift |
| CCCC(=N)C(Br)C(=N)O | 211 ± 3 | 56 ± 3 | [1,3] hydrogen shift |
| CCCC(=N)/C(Br)=C(\N)O | 240 ± 3 | 44 ± 3 | [1,3] hydrogen shift |
| C=C.C=C(N)C(Br)C(N)=O | 273 ± 3 | 116 ± 3 | loss of ethylene |
| CCCC1=NC(=O)C1Br.N | 275 ± 3 | 144 ± 3 | loss of ammonia |
| CCCC(=N)CBr.N=C=O | 355 ± 3 | 64 ± 3 | loss of isocyanic acid |
| CCCC#N.NC(=O)CBr | 382 ± 3 | 21 ± 3 |  |
| CCC.N#CC(Br)C(N)=O | 437 ± 3 | 61 ± 3 |  |

* * *

Reactions of C#C/C(C#CCSCN)=C\C

| product | barrier (kJ/mol) | reaction energy (kJ/mol) | kind |
|---|---|---|---|
| C=C=C(C#CCSCN)C=C | 213 ± 3 | 4 ± 3 | [1,5] hydrogen shift |

* * *

Reactions of C=C=NC1CCCC1=C=C

| product | barrier (kJ/mol) | reaction energy (kJ/mol) | kind |
|---|---|---|---|
| C=C(CC#N)C1=CCCC1 | 90 ± 3 | -195 ± 3 | [3,3] sigmatropic shift |
| C=C1CC#CCCC/C=N/1 | 111 ± 3 | -10 ± 3 | [3,3] sigmatropic shift |

* * *

Reactions of CP(C)(=O)CS

| product | barrier (kJ/mol) | reaction energy (kJ/mol) | kind |
|---|---|---|---|
| CP(C)(O)=CS | 230 ± 2 | 133 ± 2 | [1,3] hydrogen shift |
| C=P(C)(O)CS | 246 ± 2 | 153 ± 2 | [1,3] hydrogen shift |
| C=P(C)(C)OS | 304 ± 2 | 230 ± 2 | [1,3] shift of a group |
| C=S.C[PH](C)=O | 330 ± 2 | 154 ± 2 |  |
| CCP(C)(=O)S | 363 ± 2 | -35 ± 2 |  |